Calculated reaction path (gas phase, no zero-point energy; machine-learned potential, ±1.9 kJ/mol)

O[C@@H](CF)[C@@H](O)C[SiH3] → O[C@H]1C[SiH2]O[C@H]1CF.[H][H] (loss of hydrogen)

Start (Å)
C -1.0 0.6 0.6
O -1.1 1.3 -0.6
C 0.5 0.3 0.9
O 0.6 -0.3 2.2
C 1.2 -0.7 -0.1
C -1.9 -0.6 0.6
F -1.6 -1.4 -0.5
Si 1.2 -0.1 -1.9
H -1.3 1.2 1.4
H -0.6 2.1 -0.6
H 1.1 1.2 0.8
H 0.5 0.4 2.8
H 2.2 -0.8 0.2
H 0.7 -1.7 -0.1
H -1.8 -1.1 1.5
H -2.9 -0.2 0.5
H 2.3 -0.9 -2.6
H -0.0 -0.5 -2.7
H 1.5 1.3 -2.0

Saddle point (Å), 177 kJ/mol above the start
C -0.8 0.6 0.5
O -0.7 0.9 -0.8
C 0.6 0.0 1.0
O 0.5 -0.7 2.2
C 1.1 -0.8 -0.2
C -1.9 -0.4 0.8
F -1.7 -1.6 0.1
Si 0.8 0.1 -1.8
H -1.0 1.5 1.1
H 0.1 1.7 -1.3
H 1.2 0.9 1.1
H 0.5 -0.1 2.9
H 2.2 -1.0 -0.0
H 0.6 -1.8 -0.2
H -2.0 -0.6 1.8
H -2.9 0.1 0.4
H 2.1 0.2 -2.4
H -0.1 -0.6 -2.8
H 0.8 1.8 -2.0

Product (Å), -55 kJ/mol from the start
C -0.6 0.5 0.5
O -0.4 0.8 -0.8
C 0.6 -0.3 1.1
O 0.4 -0.9 2.3
C 1.1 -1.2 -0.0
C -1.9 -0.4 0.7
F -1.8 -1.5 -0.1
Si 0.6 -0.3 -1.6
H -0.8 1.4 1.1
H 0.2 3.0 -1.9
H 1.4 0.5 1.2
H 0.4 -0.3 3.0
H 2.2 -1.4 0.1
H 0.6 -2.2 0.1
H -2.1 -0.6 1.7
H -2.7 0.2 0.2
H 1.7 0.4 -2.2
H -0.1 -1.1 -2.6
H 0.5 3.6 -2.3

Bond lengths, start to saddle to product (Å; atoms in order): O2–H10 0.96, 1.25, 2.58; Si8–H19 1.48, 1.74, 4.00; O2–Si8 3.02, 1.93, 1.66; H10–H19 2.65, 0.99, 0.74


CC(=O)CC(O)CO → C[C@@]1(O)C[C@H](O)CO1

Start (Å)
C 0.1 -0.4 -1.4
O 0.3 -1.8 -1.3
C -1.0 0.1 -0.5
C -0.8 -0.3 1.0
O -0.6 -1.4 1.3
C -0.8 0.8 2.0
C 1.4 0.3 -1.2
O 1.9 0.2 0.2
H -0.2 -0.2 -2.4
H -0.0 -2.0 -0.4
H -2.0 -0.4 -0.8
H -1.1 1.2 -0.6
H -1.7 1.4 1.9
H 0.0 1.5 1.8
H -0.7 0.4 3.0
H 2.2 -0.0 -1.9
H 1.3 1.4 -1.4
H 2.0 -0.7 0.3

Saddle point (Å), 154 kJ/mol above the start
C 0.0 -0.4 -1.5
O -0.0 -1.8 -1.6
C -0.9 0.2 -0.6
C -0.3 -0.0 0.8
O -0.2 -1.3 1.2
C -0.6 1.0 1.9
C 1.4 0.1 -1.0
O 1.3 0.1 0.4
H -0.1 -0.0 -2.6
H -0.1 -2.1 -0.7
H -1.9 -0.3 -0.6
H -1.1 1.3 -0.7
H -1.6 0.8 2.2
H -0.5 2.0 1.6
H 0.0 0.7 2.8
H 2.2 -0.5 -1.3
H 1.6 1.2 -1.3
H 1.0 -0.9 0.8

Product (Å), -16 kJ/mol from the start
C 0.0 -0.2 -1.6
O -0.0 -1.7 -1.8
C -0.9 0.2 -0.5
C -0.1 0.1 0.7
O -0.1 -1.3 1.0
C -0.5 0.9 1.9
C 1.4 0.2 -1.1
O 1.2 0.5 0.3
H -0.2 0.2 -2.6
H -0.0 -2.0 -0.9
H -1.9 -0.3 -0.5
H -1.2 1.3 -0.7
H -1.5 0.6 2.3
H -0.5 1.9 1.7
H 0.2 0.7 2.7
H 2.1 -0.5 -1.2
H 1.7 1.2 -1.5
H 0.6 -1.5 1.7

Bond lengths, start to saddle to product (Å; atoms in order): O8–H18 0.96, 1.16, 2.45; C4–O8 2.81, 1.67, 1.41; O5–H18 2.93, 1.32, 0.96